Calculated reactions, lowest barriers found (gas phase, electronic energies; reactants and products apart; closed-shell steps only)

O=NC(=O)CC(=S)Br

| product | barrier (kJ/mol) | reaction energy (kJ/mol) |
|---|---|---|
| O=c1cc(Br)sn1O | 130 ± 9 | -101 ± 9 |
| C=C=S.O=NC(=O)Br | 152 ± 9 | 103 ± 9 |
| O=NC1(Br)CC(=S)O1 | 182 ± 9 | 30 ± 9 |
| O=C1C=C(Br)SON1 | 183 ± 9 | -71 ± 9 |
| O=NC(=O)/C=C(\S)Br | 221 ± 9 | -4 ± 9 |

CC1C(Cl)=C1Cl.OC(O)CCF

| product | barrier (kJ/mol) | reaction energy (kJ/mol) |
|---|---|---|
| C[C@@H]1[C@@H](Cl)[C@]1(Cl)O[C@H](O)CCF | 187 ± 4 | -176 ± 4 |

CC1(C23N=S2N3)CS1.CSC(C)(C)N

| product | barrier (kJ/mol) | reaction energy (kJ/mol) |
|---|---|---|
| CC1CS1.CSC(C)(C)NC12N=S1N2 | 319 ± 4 | 14 ± 4 |